Calculated reactions, lowest barriers found (electronic energies, gas phase; reactants and products apart; closed-shell steps only; from a machine-learned potential)

CC(=O)C/C=C\C#N.c1c[nH]cn1
  CC(=O)C[C@@H]1[C@H](C#N)[C@H]2C=N[C@@H]1N2   reaction energy -5.8 ± 0.9 kcal/mol, Ea = 24.5 ± 0.9 kcal/mol  ([4+2] cycloaddition)

* * *

BO.C=CC#N
  N#CCCBO   reaction energy -35.5 ± 0.4 kcal/mol, Ea = 19.5 ± 0.4 kcal/mol  (addition)
  C=C/C=N/BO   reaction energy -31.8 ± 0.4 kcal/mol, Ea = 22.1 ± 0.4 kcal/mol  (addition)
  CC=C=NBO   reaction energy -28.8 ± 0.4 kcal/mol, Ea = 38.3 ± 0.4 kcal/mol  (addition)
  C=C(BO)C#N.[H][H]   reaction energy -2.3 ± 0.4 kcal/mol, Ea = 39.5 ± 0.4 kcal/mol
  C=C[C]NBO   reaction energy -3.8 ± 0.4 kcal/mol, Ea = 40.3 ± 0.4 kcal/mol  (addition)
  BOC(=N)C=C   reaction energy -4.2 ± 0.4 kcal/mol, Ea = 51.1 ± 0.4 kcal/mol  (addition)

* * *

C/C(C=O)=N\O.S=C=NC1CN1
  C[C@@](C=O)(N=O)C(=S)N[C@H]1CN1   reaction energy 4.7 ± 0.8 kcal/mol, Ea = 37.0 ± 0.8 kcal/mol  (addition)
  C[C@@](C=O)(N=O)/C(S)=N\[C@@H]1CN1   reaction energy 22.2 ± 0.9 kcal/mol, Ea = 49.7 ± 0.8 kcal/mol  (addition)

* * *

CC(=O)O.N#C/C=C/c1ccc(C#N)cc1
  C[C@@]1(O)N=C=C[C@@H](c2ccc(C#N)cc2)O1   reaction energy 49.9 ± 1.1 kcal/mol, Ea = 57.6 ± 1.1 kcal/mol  ([4+2] cycloaddition)
  C[C@@]1(O)N=C=C[C@H](c2ccc(C#N)cc2)O1   reaction energy 50.6 ± 1.1 kcal/mol, Ea = 58.3 ± 1.1 kcal/mol  ([4+2] cycloaddition)
  N#Cc1ccc(C(C=C=N)CC(=O)O)cc1   reaction energy 5.7 ± 1.1 kcal/mol, Ea = 76.6 ± 2.3 kcal/mol  (addition)

* * *

CC(=S)[C@@H](C)[C@@H]1C[C@H]1C
  C=C(C)CC(C)C(C)=S   reaction energy -6.6 ± 0.6 kcal/mol, Ea = 71.3 ± 2.1 kcal/mol

* * *

N#C/C=C/CN
  N#C[C@@H]1C[C@H]1N   reaction energy 5.1 ± 0.4 kcal/mol, Ea = 61.9 ± 2.0 kcal/mol
  N#C/C=[C-]/C[NH3+]   reaction energy 65.1 ± 0.4 kcal/mol, Ea = 67.1 ± 0.4 kcal/mol  ([1,3] hydrogen shift)
  N#CCC1CN1   reaction energy 11.3 ± 0.4 kcal/mol, Ea = 68.8 ± 0.4 kcal/mol
  N=C=C/C=C\N   reaction energy 18.9 ± 0.4 kcal/mol, Ea = 94.5 ± 0.4 kcal/mol  ([1,5] hydrogen shift)
  N=C=C/C=C/N   reaction energy 20.3 ± 0.4 kcal/mol, Ea = 95.6 ± 0.4 kcal/mol  ([1,5] hydrogen shift)
  N=C=CC1CN1   reaction energy 37.9 ± 0.4 kcal/mol, Ea = 96.5 ± 0.5 kcal/mol
  N=C=C=CCN   reaction energy 38.8 ± 0.4 kcal/mol, Ea = 108.7 ± 0.4 kcal/mol
  N=C1C=C1CN   reaction energy 47.9 ± 0.4 kcal/mol, Ea = 110.0 ± 0.4 kcal/mol